Computed reactant, transition state and product (gas phase, no zero-point energy; from a machine-learned potential, ±3 kJ/mol)

N#CCC(=O)OC(=O)CCCl → N#CC=C=O.O=C(O)CCCl

Start (Å)
C 0.390 0.506 -2.299
C -0.591 -0.601 -1.961
O -1.186 -1.234 -2.770
O -0.702 -0.910 -0.611
C -1.054 0.101 0.254
O -1.438 1.167 -0.129
C -0.888 -0.348 1.674
C 1.586 0.446 -1.464
N 2.518 0.361 -0.786
C 0.557 -0.207 2.136
Cl 1.023 1.503 2.283
H -0.110 1.461 -2.141
H 0.652 0.407 -3.348
H -1.542 0.253 2.300
H -1.171 -1.397 1.743
H 0.676 -0.655 3.116
H 1.251 -0.669 1.438

Saddle point (Å), 144 kJ/mol above the start
C 0.354 0.380 -2.420
C -0.525 -0.708 -2.176
O -1.348 -1.305 -2.767
O -0.505 -1.016 -0.631
C -0.754 -0.018 0.143
O -0.856 1.166 -0.272
C -0.857 -0.320 1.598
C 1.588 0.390 -1.697
N 2.543 0.417 -1.039
C 0.497 -0.110 2.279
Cl 0.886 1.613 2.458
H -0.457 1.128 -1.337
H 0.387 0.708 -3.448
H -1.605 0.328 2.048
H -1.148 -1.363 1.709
H 0.465 -0.537 3.276
H 1.304 -0.568 1.713

Product (Å), +67 kJ/mol from the start
C 0.955 -1.037 -2.909
C -0.368 -1.111 -2.881
O -1.516 -1.183 -2.916
O -0.708 0.481 -0.600
C -1.168 0.694 0.494
O -2.244 1.471 0.686
C -0.625 0.123 1.776
C 1.710 -1.141 -1.717
N 2.344 -1.245 -0.752
C 0.850 0.434 1.939
Cl 1.098 2.196 2.106
H -2.512 1.792 -0.185
H 1.435 -0.913 -3.866
H -1.199 0.504 2.616
H -0.746 -0.960 1.726
H 1.240 -0.026 2.840
H 1.426 0.109 1.079

Changing bonds at start, saddle and product (Å; atoms numbered as listed): C1–H12 1.09, 1.55, 5.24; C2–O4 1.39, 1.58, 2.80; O6–H12 2.43, 1.14, 0.97